Lowest calculated barriers found (gas phase, electronic energies; relative to separate molecules; products apart, ions in contact; closed-shell steps only)

# COC(C)CNCO

| product | barrier (kcal/mol) | reaction energy (kcal/mol) |
|---|---|---|
| C=O.COC(C)CN | 40.0 ± 0.6 | 18.1 ± 0.6 |
| C=NCC(C)OC.O | 56.0 ± 0.6 | 12.9 ± 0.6 |
| C=CCNCO.CO | 68.1 ± 0.6 | 20.4 ± 0.6 |
| C/C=C/NCO.CO | 71.8 ± 0.6 | 14.2 ± 0.6 |

* * *

# CC1CCNN1.CC1NC=C1S

| product | barrier (kcal/mol) | reaction energy (kcal/mol) |
|---|---|---|
| CC1CCNN1.C[C@H]1N=C[C@H]1S | 34.1 ± 0.9 | -5.4 ± 0.8 |
| CC1CCN[N-]1.CC1NCC1=[SH+] | 47.5 ± 2.2 | 37.3 ± 2.2 |
| C[C@H]1CCN([C@@H]2N[C@@H](C)[C@H]2S)N1 | 57.5 ± 0.8 | -27.3 ± 0.8 |
| C[C@H]1N[C@H](C[C@@H]2CCNN2)[C@H]1S | 88.5 ± 0.8 | -24.7 ± 0.8 |

* * *

# CC/C=C(/N)N=O

| product | barrier (kcal/mol) | reaction energy (kcal/mol) |
|---|---|---|
| C/C=C/C(N)=N\O | 25.7 ± 0.5 | -16.8 ± 0.5 |
| CCC1ON=C1N | 39.3 ± 0.5 | -3.6 ± 0.5 |
| N/C(=N/O)C1CC1 | 54.0 ± 0.5 | -7.4 ± 0.5 |
| CC1CC(N)=[N+]1[O-] | 60.4 ± 2.1 | -4.4 ± 0.5 |
| CC1CC(N)=NO1 | 60.9 ± 0.5 | -26.2 ± 0.5 |
| NC1=NOCCC1 | 71.8 ± 2.1 | -21.6 ± 0.5 |

* * *

# CN=S.NC(S)=C=CCN1OS1

| product | barrier (kcal/mol) | reaction energy (kcal/mol) |
|---|---|---|
| CN(S)/C(=C\CN1OS1)C(=N)S | 5.3 ± 0.8 | -49.0 ± 0.8 |
| C=NSC(N)(S)/C=C\CN1OS1 | 19.1 ± 2.2 | -47.7 ± 2.2 |
| CNSNC(S)=C=CCN1OS1 | 32.6 ± 2.2 | -26.9 ± 2.2 |

* * *

# C=C(Cl)CNO.C=C(N)BCC

| product | barrier (kcal/mol) | reaction energy (kcal/mol) |
|---|---|---|
| CC[BH-](C/C(Cl)=C\NO)C(C)=[NH2+] | 19.8 ± 0.8 | -21.5 ± 0.8 |

* * *

# OC1C=NCC=N1

| product | barrier (kcal/mol) | reaction energy (kcal/mol) |
|---|---|---|
| N=CC/N=C\C=O | 45.9 ± 0.5 | 16.1 ± 0.5 |
| C#N.C=C/N=C/O | 46.3 ± 0.5 | 13.6 ± 0.5 |
| O.c1cnccn1 | 48.0 ± 0.5 | -13.6 ± 0.5 |
| C#N.C=N/C=C/O | 52.7 ± 0.5 | 26.7 ± 0.5 |
| OC1=NC2CN2C1 | 53.0 ± 0.5 | 5.5 ± 0.5 |
| O[C@H]1[C@@H]2N=CCN12 | 60.8 ± 0.5 | 15.2 ± 0.5 |
| OC1CN=CC=N1 | 68.8 ± 0.6 | 0.7 ± 0.5 |
| O[C-]1C=NCC=[NH+]1 | 70.4 ± 0.5 | 25.1 ± 0.5 |
| C=NC/C=N\C=O | 89.3 ± 0.5 | 12.0 ± 0.5 |
| [C-]#[N+]C/C=N\C=O.[H][H] | 92.8 ± 0.5 | 44.7 ± 0.5 |

* * *

# C=N[C@H](C)N[C@H](C)NBr

| product | barrier (kcal/mol) | reaction energy (kcal/mol) |
|---|---|---|
| C/C=N/Br.C=NC(C)N | 49.5 ± 0.6 | 13.2 ± 0.6 |
| C=CN=C.CC(N)NBr | 78.2 ± 0.7 | 21.8 ± 0.6 |
| C/C=N/CC.N=CNBr | 83.7 ± 0.7 | 12.4 ± 0.6 |

* * *

# C=CC/C(N)=N/C

| product | barrier (kcal/mol) | reaction energy (kcal/mol) |
|---|---|---|
| C=C/C=C(\N)NC | 58.0 ± 0.5 | 4.1 ± 0.5 |
| C=CC.CN=C=N | 64.1 ± 0.5 | 23.0 ± 0.5 |
| CC1CC(=N)N1C | 64.6 ± 0.5 | 1.6 ± 0.5 |
| C=N[C@]1(N)C[C@H]1C | 64.9 ± 0.5 | 15.9 ± 0.5 |
| C=N[C@]1(N)C[C@@H]1C | 65.8 ± 0.5 | 17.5 ± 0.5 |
| CNC1(N)C=CC1 | 67.6 ± 0.5 | 23.2 ± 0.5 |
| C/N=C1/CCCN1 | 78.5 ± 2.1 | -11.8 ± 0.5 |